Calculated reactions, lowest barriers found (electronic energies, gas phase; relative to separate molecules; products apart, ions in contact; closed-shell steps only; from a machine-learned potential)

C#CC1[SH+][BH-]1C.CC(C)(S)OS
→ C#CCSC(C)(C)OS.CBS: barrier 49.2 ± 0.9 kcal/mol, reaction energy -14.4 ± 0.8 kcal/mol
→ C=C(SC(C)(C)OS)C1[SH+][BH-]1C: barrier 50.1 ± 0.9 kcal/mol, reaction energy -33.5 ± 0.8 kcal/mol  (addition)


C1=NC2=C(C1)S2.C=C=C1CNO1
→ C#C[C@]1([C@@]23CC=N[C@@H]2S3)CNO1: barrier 3.6 ± 0.8 kcal/mol, reaction energy -87.6 ± 0.8 kcal/mol  (addition)
→ C1NO/C1=C1/C[C@H]2C[C@@]13SC3=N2: barrier 6.9 ± 0.9 kcal/mol, reaction energy -69.8 ± 0.9 kcal/mol  ([4+2] cycloaddition)


CBC.O/C=C/Cl
→ CB(C)C(Cl)CO: barrier 3.8 ± 0.5 kcal/mol, reaction energy -35.3 ± 0.5 kcal/mol  (addition)
→ CB(C)C(O)CCl: barrier 8.4 ± 0.5 kcal/mol, reaction energy -32.2 ± 0.5 kcal/mol  (addition)
→ CB(C)O/C=C/Cl.[H][H]: barrier 15.8 ± 0.5 kcal/mol, reaction energy -29.5 ± 0.5 kcal/mol
→ CB[C@H](Cl)[C@H](C)O: barrier 19.6 ± 0.5 kcal/mol, reaction energy -25.6 ± 0.5 kcal/mol
→ CB(C)/C(Cl)=C\O.[H][H]: barrier 22.2 ± 0.5 kcal/mol, reaction energy -7.1 ± 0.5 kcal/mol
→ CB[C@H](O)[C@H](C)Cl: barrier 26.9 ± 0.5 kcal/mol, reaction energy -23.8 ± 0.5 kcal/mol
→ CB(C)/C(O)=C\Cl.[H][H]: barrier 28.3 ± 0.5 kcal/mol, reaction energy -1.0 ± 0.5 kcal/mol
→ C.CB/C(O)=C\Cl: barrier 32.6 ± 0.5 kcal/mol, reaction energy -6.4 ± 0.5 kcal/mol


CC(=N)ON.SCC#CCl
→ CC(N)(ON)SCC#CCl: barrier 19.6 ± 0.7 kcal/mol, reaction energy -11.4 ± 0.7 kcal/mol  (addition)


C#C/C=N\C.C=C1C(=N)C1=S
→ C/N=C\C1=CSC2=C(C1)C2=N: barrier 13.5 ± 0.8 kcal/mol, reaction energy -58.1 ± 0.8 kcal/mol  ([4+2] cycloaddition)
→ C/N=C\C1=CCC2=C(S1)C2=N: barrier 13.9 ± 0.8 kcal/mol, reaction energy -57.4 ± 0.8 kcal/mol  ([4+2] cycloaddition)
→ C=C1C2=C1SC=C(/C=N\C)N2: barrier 18.0 ± 0.8 kcal/mol, reaction energy -41.8 ± 0.8 kcal/mol  ([4+2] cycloaddition)


CN(CF)CCl
→ CN1CC1F.Cl: barrier 75.8 ± 0.6 kcal/mol, reaction energy 29.7 ± 0.4 kcal/mol  (loss of hydrogen chloride)
→ C=NC.FCCl: barrier 79.3 ± 0.4 kcal/mol, reaction energy 25.4 ± 0.4 kcal/mol
→ C=NCF.CCl: barrier 84.6 ± 0.4 kcal/mol, reaction energy 19.8 ± 0.4 kcal/mol  (loss of chloromethane)
→ C[NH+]([CH-]F)CCl: barrier 91.2 ± 0.4 kcal/mol, reaction energy 66.2 ± 0.4 kcal/mol  ([1,2] hydrogen shift)
→ CCN(Cl)CF: barrier 92.6 ± 0.4 kcal/mol, reaction energy 20.9 ± 0.4 kcal/mol
→ C=NCCl.CF: barrier 95.0 ± 2.0 kcal/mol, reaction energy 23.4 ± 0.4 kcal/mol  (loss of fluoromethane)
→ CCN(F)CCl: barrier 108.7 ± 0.4 kcal/mol, reaction energy 39.2 ± 0.4 kcal/mol


C#[N+][O-].CN(C)/C=C/O
→ C=[N+]([O-])C(C=O)N(C)C: barrier 20.9 ± 0.6 kcal/mol, reaction energy -26.2 ± 0.6 kcal/mol  (addition)
→ C#[N+]OC.C[N-]/C=C/O: barrier 77.1 ± 2.1 kcal/mol, reaction energy 48.9 ± 2.1 kcal/mol  (substitution at carbon)


C=CO.O/C=C\F
→ O=CCC(O)CF: barrier 31.4 ± 0.5 kcal/mol, reaction energy -34.1 ± 0.5 kcal/mol  (addition)
→ O=CCC(F)CO: barrier 37.4 ± 0.5 kcal/mol, reaction energy -33.6 ± 0.5 kcal/mol  (addition)